Calculated barriers (gas phase, electronic energies; ±2 kJ/mol)

From CCN1CCCC1O
1. CCNCCCC=O; activation energy 146 kJ/mol
2. C=C.OC1CCCN1; activation energy 305 kJ/mol  (loss of ethylene)
3. CCNCC/C=C\O; activation energy 314 kJ/mol
4. CCCN(C=O)CC; activation energy 316 kJ/mol